Calculated reactions (gas phase, electronic energies; closed-shell steps only)

COC1=C(C)[SiH:1]([NH:2][OH:3])[CH2:4]O1>>COC1=C(C)[SiH:1]([OH:3])[NH:2][CH2:4]O1
broken Si1–C4, N2–O3; formed Si1–O3, N2–C4
energy change -77.6 ± 0.7 kcal/mol   barrier 43.1 ± 2.1 kcal/mol

COC1=[C:1](C)[SiH](NO)[CH2:2][O:3]1>>COC([C@@:1]1(C)[Si@@H](NO)[CH2:2]1)=[O:3]
broken C2–O3; formed C1–C2
energy change -4.4 ± 0.7 kcal/mol   barrier 52.2 ± 2.1 kcal/mol

COC1=C(C)[SiH:1](NO)[CH2:2][O:3]1>>COC(/C(C)=[Si:1](/NO)[CH3:2])=[O:3]
broken Si1–H4, C2–O3; formed C2–H4
energy change -6.0 ± 0.7 kcal/mol   barrier 64.8 ± 0.7 kcal/mol

COC1=C(C)[SiH:1]([NH:2]O)[CH2:3]O1>>COC(O[CH3:3])=C(C)/[SiH:1]=[N:2]/O
broken Si1–C3, N2–H4; formed C3–H4
energy change 44.5 ± 0.7 kcal/mol   barrier 80.6 ± 0.8 kcal/mol